Calculated reactions (gas phase, no zero-point energy; relative to separate molecules; closed-shell steps only)

From CC[C@@H](O)[C@]1(C)CO1
* CC[C@@H](O)[C@@H](C)C=O, barrier 2.43 ± 0.01 eV
* C=C(CO)C(O)CC, barrier 2.57 ± 0.01 eV
* CCC(O)CC(C)=O, barrier 2.83 ± 0.09 eV
* CC.CC1(C=O)CO1, barrier 3.94 ± 0.02 eV

From CCC(N)=C=C(Cl)C(Br)C=O
* CCC(=N)C#CC(Br)C=O.Cl, barrier 1.09 ± 0.03 eV
* CCC(N)(C#CCl)O/C=C\Br, barrier 2.17 ± 0.03 eV
* CC/C(N)=C1/OCC(Br)=C1Cl, barrier 2.94 ± 0.03 eV

From C=C[C@@H]1OCC[C@@H]1OC#N
* C=CC1C=CCO1.N=C=O, barrier 1.43 ± 0.03 eV
* C=CC(/C=C\CO)N=C=O, barrier 3.48 ± 0.03 eV
* C=C1C(=N)O[C@H]2CCO[C@@H]12, barrier 3.51 ± 0.03 eV
* C=C[C@@H]1O[C@H]2C[C@@H]1OC2=N, barrier 3.69 ± 0.03 eV

From CS(=O)CC(=S)OCC=O
* C[S+]1C=C([S-])OCC(O)O1, barrier 1.72 ± 0.03 eV
* C[S+](O)/C=C(/[S-])OCC=O, barrier 1.84 ± 0.03 eV
* CS(=O)/C=C1/OCC(O)S1, barrier 1.97 ± 0.03 eV
* CS(=O)CC(=S)O/C=C\O, barrier 2.23 ± 0.03 eV
* [CH2-][S+](O)CC(=S)OCC=O, barrier 2.23 ± 0.03 eV
* [CH2-][S+]1CC(S)(OCC=O)O1, barrier 2.56 ± 0.03 eV
* CS(=O)C=C=S.O=CCO, barrier 3.28 ± 0.03 eV

From CCO.F
* CCF.O, barrier 2.70 ± 0.02 eV
* C[C]O.F.[H][H], barrier 3.65 ± 0.02 eV

From S=C(Cc1ccco1)OCCCl
* C=CCl.O=C(S)Cc1ccco1, barrier 2.11 ± 0.04 eV
* C=CCl.OC(=S)Cc1ccco1, barrier 3.19 ± 0.04 eV
* OCCCl.S=C=Cc1ccco1, barrier 3.39 ± 0.04 eV

From CS(=O)(=O)CO.NN
* CS(=O)(O)(CO)NN, barrier 2.17 ± 0.03 eV
* CNN.O=S(O)CO, barrier 3.07 ± 0.02 eV
* C[NH2+]N.O=S([O-])CO, barrier 3.15 ± 0.02 eV

From OCc1ccc(C(F)(F)F)cc1.[N-]=[N+]=N
* OCC1=CC=C(C(F)(F)F)[C@@H]2NN=N[C@H]12, barrier 1.44 ± 0.05 eV
* OCC1=C[C@@H]2N=NN[C@]2(C(F)(F)F)C=C1, barrier 1.53 ± 0.05 eV
* [N-]=[N+]=N[C@@H]1C=C(CO)C=C[C@H]1C(F)(F)F, barrier 1.89 ± 0.05 eV